Easiest reactions found, calculated (gas phase, electronic energies; products apart; ±0.7 kcal/mol)

**CC(=O)C1C=CC(CO)=[NH+]1**

| product | barrier (kcal/mol) | reaction energy (kcal/mol) |
|---|---|---|
| CC(=O)[NH+]1C=CC=C1CO | 28.2 | 20.4 |

**C=N/C(O)=C\O**

| product | barrier (kcal/mol) | reaction energy (kcal/mol) |
|---|---|---|
| C/N=C(/O)C=O | 24.4 | -16.9 |
| C=[NH+]/C([O-])=C\O | 39.8 | 13.8 |
| [CH]/N=C(/O)CO | 60.6 | 29.9 |
| OC1=COCN1 | 61.7 | -5.1 |

**CO[C@H]1O[C@@](C)(O)S[C@H]1C**

| product | barrier (kcal/mol) | reaction energy (kcal/mol) |
|---|---|---|
| CO[C@@H](OC(C)=O)[C@H](C)S | 41.1 | -3.2 |
| CO[C@@H](O)[C@H](C)SC(C)=O | 49.8 | -0.8 |
| CC(=O)O.CO[C@H]1S[C@H]1C | 52.7 | 12.4 |
| C=C(O)O[C@H](OC)[C@H](C)S | 62.4 | 24.0 |